Loss of hydrogen chloride: 8 computed examples (gas phase, no zero-point energy; reactants and products apart; closed-shell steps only)

reaction energy, barrier in kcal/mol
OCC=C=C(O)Cl | Cl.O=C=C=CCO | +4 ± 1 | 35 ± 1
C=C(N)[SiH2]C(C)Cl | C=C(N)/[SiH]=C\C.Cl | +37 ± 1 | 75 ± 2
C[SiH2]C(C)(P)Cl | C=C(P)[SiH2]C.Cl | +17 ± 1 | 49 ± 1
CC[C@@](C)(Cl)C[C@H]1C=N1 | C=C(CC)CC1C=N1.Cl | +21 ± 1 | 49 ± 1
NCC1(Cl)CCC1=C=CO | Cl.NCC1=C(C#CO)CC1 | +28 ± 1 | 52 ± 1
NCC1(Cl)CCC1=C=CO | Cl.NCC1=CCC1=C=CO | +23 ± 1 | 59 ± 1
O/C(F)=N/CS.O[C@@]1(Cl)[C@H]2OP21 | Cl.O=C(F)NCS.O=C1C2OP12 | -11 ± 1 | -2 ± 1
C/C=C(\SN)C(C)Cl | C/C=C1\SNC1C.Cl | +23 ± 1 | 56 ± 1